Lowest calculated barriers found (gas phase, no zero-point energy)

BC[C@@]1(C)S[C@H]1N=C=C=O
→ B/C=C(/C)S/C=N\C=C=O: activation energy 1.45 ± 0.03 eV, ΔE = -1.02 ± 0.03 eV
→ CC1=C(S)[N+](=C=C=O)[BH2-]C1: activation energy 2.35 ± 0.09 eV, ΔE = -1.32 ± 0.04 eV